Easiest reactions found, calculated (electronic energies, gas phase; products apart; ±2 kJ/mol)

reactant: C[C@@H](Cl)[C@](O)(F)S
product: CC(Cl)C(O)=S.F
barrier: 159 kJ/mol
reaction energy: 20 kJ/mol

reactant: C[C@@H](Cl)[C@](O)(F)S
product: CC(Cl)C(F)=S.O
barrier: 188 kJ/mol
reaction energy: 64 kJ/mol

reactant: C[C@@H](Cl)[C@](O)(F)S
product: CCCl.OC(F)=S
barrier: 332 kJ/mol
reaction energy: 52 kJ/mol